Isomers by computed energy, kcal/mol (electronic energies, gas phase; best shapes found; machine-learned potential, ±0.6 kcal/mol)

| isomer | energy |
|---|---|
| O=C=C=C=NC(=O)CBr | 0.0 |
| O=C=C=C/N=C(/Br)C=O | 25.4 |
| O=C=C=C=NC1(Br)CO1 | 32.5 |

| isomer | energy |
|---|---|
| CN/C=C(/C)C(C)=N | 0.0 |
| C/N=C/C(C)=C(\C)N | 1.4 |
| C=C(N)/C(C)=C\NC | 8.5 |
| C/N=C/[C@]1(C)C[C@H]1N | 17.8 |
| CNC1C/C1=C(\C)N | 32.1 |

| isomer | energy |
|---|---|
| CC1(BN)CNOC(=O)C1 | 0.0 |
| CC1(CNO)BNC(=O)C1 | 1.0 |
| CC1(CNO)BNC(O)=C1 | 21.4 |
| CC(BN)(C=C=O)CNO | 29.3 |

| isomer | energy |
|---|---|
| C[C@H]1C[C@@H](N)OS1 | 0.0 |
| CC(CC=N)SO | 7.6 |
| CC(/C=C/N)SO | 10.4 |
| C/C=C/C(N)OS | 19.4 |
| C=CCC(N)OS | 21.3 |

| isomer | energy |
|---|---|
| CC1(C#N)BCCC1 | 0.0 |
| C[C@]12C=NB[C@H]1CC2 | 10.8 |
| B[C@H]1CC[C@@]1(C)C#N | 28.4 |

| isomer | energy |
|---|---|
| CO[Si]1(C=O)OCPO1 | 0.0 |
| O[Si@@]1([C@@H]2CO2)OCPO1 | 0.9 |
| C=PO[Si@]1(O)O[C@@H]1OC | 25.5 |
| CO[C@H]1O[Si@]12OCPO2 | 27.7 |
| CO[C]O[SiH]1OCPO1 | 32.1 |

| isomer | energy |
|---|---|
| CC(=O)CCC=S=O | 0.0 |
| CC(=O)C/C=C/SO | 7.5 |
| C=C1CCC(SO)O1 | 7.8 |
| O=C1CC[CH-][S+](O)C1 | 23.4 |

| isomer | energy |
|---|---|
| NC1OBCCO1 | 0.0 |
| N=COCCBO | 3.7 |
| C=CBOC(N)O | 9.1 |
| N=COBCCO | 14.8 |

| isomer | energy |
|---|---|
| CC1C=C([S-])C(=[NH2+])CC1 | 0.0 |
| C[C@H]1CC[C@@]2(N)C(=S)[C@@H]12 | 19.6 |
| C=C[C@H](C)[C@H]1C(N)=C1S | 50.6 |

| isomer | energy |
|---|---|
| CC(=O)CNC(=S)C(O)Br | 0.0 |
| C=C(O)CNC(=S)C(O)Br | 13.6 |
| C=C1CN[C@](S)([C@@H](O)Br)O1 | 23.0 |